Isomers, calculated energies in kJ/mol (gas phase, no zero-point energy; best shapes found; ±2 kJ/mol)

| isomer | energy |
|---|---|
| C[C@@H]1CS[C@@]1(N)CN | 0 |
| CC(CS)C(=N)CN | 5 |
| CC(CS)/C(N)=C\N | 17 |
| C[C@@H]1C[NH2+]C[C@]1(N)[S-] | 51 |

| isomer | energy |
|---|---|
| CCC(=O)COC(F)(F)F | 0 |
| CC/C(O)=C/OC(F)(F)F | 31 |
| C/C=C(\O)COC(F)(F)F | 31 |

| isomer | energy |
|---|---|
| CC(=O)CCl | 0 |
| C/C(O)=C/Cl | 24 |
| C=C(O)CCl | 42 |

| isomer | energy |
|---|---|
| O=C(O)/C=C(\O)CS | 0 |
| O=C(O)CC1(O)CS1 | 46 |
| OC(O)=CC1(O)CS1 | 132 |
| OC(O)=C=C(O)CS | 219 |